[R]C1=CCC1 with phosphaethene (addition): calculated barriers against R (gas phase, electronic energies; relative to separate molecules; lowest routes found; ±0.6 kcal/mol)

R = dihydroxyboryl: C=P.OB(O)C1=CCC1 → CPC1(B(O)O)C=CC1

| R | barrier (kcal/mol) | reaction energy (kcal/mol) |
|---|---|---|
| dihydroxyboryl | 18.9 | -29.9 |
| acetyl | 19.8 | -28.0 |
| fluoro | 20.4 | -27.5 |
| trifluoromethyl | 21.2 | -29.6 |
| trifluoromethoxy | 25.7 | -23.8 |